Calculated reactions, lowest barriers found (gas phase, electronic energies; reactants and products apart; machine-learned potential)

Reactions of C/C=C(\N)C(O)OC
- CC[C@@]1(N)O[C@H]1OC: barrier 47.2 ± 0.6 kcal/mol; reaction energy 11.7 ± 0.6 kcal/mol
- C/C=C(\N)C=O.CO: barrier 48.7 ± 0.6 kcal/mol; reaction energy 8.9 ± 0.6 kcal/mol  (loss of methanol)
- C=O.CC/C(N)=C/O: barrier 52.6 ± 0.6 kcal/mol; reaction energy 17.7 ± 0.6 kcal/mol  (loss of formaldehyde)
- CC(C)[C@@]1(N)O[C@H]1O: barrier 80.4 ± 0.6 kcal/mol; reaction energy 0.8 ± 0.6 kcal/mol

Reactions of C=C=C=CNC.CNC1=P2(C)OC12
- CN[C@@H]1C#CC[C@@H]2OP(C)[C@@]21NC: barrier 27.6 ± 2.2 kcal/mol; reaction energy -7.6 ± 1.0 kcal/mol

Reactions of C[C@@H]1N[C@]1(O)Br.O=C=NC#CF
- C[C@@H]1N[C@@]1(Br)OC(=O)N=C=CF: barrier 35.2 ± 0.8 kcal/mol; reaction energy -31.8 ± 0.8 kcal/mol  (addition)
- C[C@@H]1N[C@@]1(Br)O/C(F)=C1\NC1=O: barrier 38.5 ± 0.8 kcal/mol; reaction energy -9.1 ± 0.8 kcal/mol